Lowest calculated barriers found (electronic energies, gas phase; products apart, ions in contact; closed-shell steps only; machine-learned potential)

reaction, barrier, reaction energy (kJ/mol)
CC(=[OH+])CC(C)(O)C(C)(C)O >> CC(=O)CC(C)(O)C(C)(C)[OH2+]  47 ± 2  +44 ± 2
CC(=[OH+])CC(C)(O)C(C)(C)O >> C.CC(=[OH+])/C=C(\O)C(C)(C)O  328 ± 2  +53 ± 2
CC(=[OH+])CC(C)(O)C(C)(C)O >> C.CC(=O)C(C)(O)CC(C)=[OH+]  389 ± 3  +57 ± 2
C/C=C\OC(C)([SiH3])C(N)=S >> C/C([SiH3])=C(/N)SC(C)C=O  144 ± 3  +1 ± 3
C/C=C\OC(C)([SiH3])C(N)=S >> C/C=C\OC1(C)SC1=N.[SiH4]  317 ± 3  +182 ± 3
C#COC(Br)C(C)(C)C >> CC(C)(C)C(Br)C=C=O  225 ± 9  -167 ± 3
C#COC(Br)C(C)(C)C >> C#CBr.CC(C)(C)C=O  229 ± 3  +31 ± 3
C#COC(Br)C(C)(C)C >> C#COC(C)C(C)(C)Br  274 ± 3  -13 ± 3
C#COC(Br)C(C)(C)C >> C=C1CC(C)(C)C(Br)O1  302 ± 3  -192 ± 3
C[C@H]1C[C@H](P)ON1C >> CC(CC=P)N(C)O  206 ± 2  +45 ± 2
C[C@H]1C[C@H](P)ON1C >> C=N[C@@H](C)C[C@@H](O)P  228 ± 2  -100 ± 2